Computed reactions and their energies (gas phase, no zero-point energy; relative to the pair in contact; products in contact; closed-shell steps only)

product, reaction energy (kJ/mol)

CO.N#C/[C-]=C\C(F)F
COC(C#N)[CH-]C(F)F	+26 ± 3

C=[N+]([O-])[O-].NC(=O)CC1CCC1
C=[N+]([O-])OC(CCC)CC(=N)[O-]	+54 ± 4

C=[N+](C)C.O
C[NH+](C)CO	-6 ± 1
C=[NH+]C.CO	+35 ± 1

CC(=O)O.O=C([O-])CS
C=C([O-])O.O=C(O)CS	+168 ± 3